[3,3] sigmatropic shift, calculated barrier (electronic energies, gas phase; closed-shell steps only; machine-learned potential)

(barrier; kJ/mol)
CC(=O)OOCc1ccc(N)cc1 → CC(=O)OC1(C[O-])C=CC(=[NH2+])C=C1: 176 ± 9
C=C=NC(=O)C(C)=S → CC(=C=O)SCC#N: 77 ± 2
C=CC(=O)N(C)/C(O)=C/C → C/N=C(\O)C(C)CC=C=O: 178 ± 3
C#COC(C)(N)N=C → C/C(N)=N\CC=C=O: 34 ± 2
C=CONC(=C)Cl → N=C(Cl)CCC=O: 68 ± 2
C#COC(C)(N)N=C → C/C(N)=N/CC=C=O: 45 ± 2
C=CCSC#CCC → C=CCC(=C=S)CC: 88 ± 2
N=NC1=CCC1=C=S → C1=CCC#CSNN=1: 166 ± 2
CC[C@H]1C=CS[C@@]1(Cl)N=O → CC/C=C/C1ON=C(Cl)S1: 174 ± 3
C#COC(C)(O)C#CCl → CC(O)=C=C(Cl)C=C=O: 83 ± 3